Partners for N#C[SiH2]Cl: lowest computed barriers found (electronic energies, gas phase; reactants and products apart)

| partner | products | barrier (kcal/mol) | reaction energy (kcal/mol) |
|---|---|---|---|
| formonitrile oxide | Cl[SiH2]c1ncno1 | 12.4 ± 0.5 | -46.0 ± 0.5 |
| ozone | N#C[SiH](Cl)OOO | 15.1 ± 0.5 | -78.2 ± 0.5 |
| boron trifluoride | FB(F)Cl.N#C[SiH2]F | 27.3 ± 0.6 | 6.0 ± 0.6 |
| hydrogen chloride | N=C(Cl)[SiH2]Cl | 36.3 ± 0.3 | 3.2 ± 0.3 |
| aniline | N#C[Si@H](Cl)[C@@H]1C=C[C@@H](N)C=C1 | 37.4 ± 0.8 | 4.7 ± 0.8 |